Computed reactions and their energies (gas phase, electronic energies; reactants and products apart; ±0.7 kcal/mol)

product, reaction energy (kcal/mol)

COO.O=P(O)(O)OCc1ccc(Cl)cc1
COOP(O)(O)(O)OCc1ccc(Cl)cc1	+2.3

* * *

CC(CN)N=O.OC/N=C(\F)Br
C[C@H](CN)NO[C@](F)(Br)/N=C\O	-35.6

* * *

CC1N=CCS1.CN(C)CC=N
CC1=NC(NCCN(C)C)CS1	-22.7
C[C@H]1N[C@H](CN(C)CC=N)CS1	-13.0

* * *

O=P(O)(O)OCCO
OP1(O)(O)OCCO1	+9.1
O=P([O-])(O)[OH+]CCO	+30.5
C=CO.O=P(O)(O)O	+14.9
OC1COP1(O)(O)O	+38.4